Calculated reaction energies (electronic energies, gas phase; products apart, ions in contact; closed-shell steps only; machine-learned potential, ±2 kJ/mol)

product, reaction energy (kJ/mol)

**C/C=C(\CC)C(C)(C)CSC**
C/C=C(\CC)C(C)(CC)SC	-8
CC[C@H]1[C@H](C)CSCC1(C)C	-87
**CC/C=[NH+]\C(C)(C)C**
C.CCC=[N+]=C(C)C	83
CCC1CC(C)(C)[NH2+]1	3
**CCCOC(O)(F)C(N)=O**
CCCO.NC(=O)C(=O)F	62
CCCOC(O)(F)C(=N)O	64
C=CC.NC(=O)C(O)(O)F	64
CCC=O.N/C(O)=C(/O)F	206
**CO[N+]#CN(C)[BH2-]/C=C(/C)CCl**
CO/N=C/N(C)B/C=C(/C)CCl	-229
**Cl/C(Br)=C1/CO1**
OC1=CC1(Cl)Br	-2
**CC1(Br)CC(=N)O1**
CC(=O)CC(=N)Br	-38
Br.CC1=CC(=N)O1	124
C=C(C)Br.N=C=O	-7
**CC1=NP2CC1(C)C2**
C[C@]12CP=N[C@@]1(C)C2	30
C=P1=NC(C)=C(C)C1	93
C=C1NP2CC1(C)C2	-5
**NC=C=C=C1C[SiH2]1**
N=CC#CC1C[SiH2]1	-53
N=CC=C=C1C[SiH2]1	-47